Loss of hydrogen: 12 computed examples (gas phase, electronic energies; products apart; closed-shell steps only; from a machine-learned potential)

(barrier, reaction energy; eV)
- C/C=C(\N)CC → C=CC(=N)CC.[H][H]: 2.86 ± 0.02, +1.40 ± 0.02
- N/C=N\C[SiH3] → C1=NC[SiH2]N1.[H][H]: 2.37 ± 0.02, -0.09 ± 0.02
- OBCC=S → O=BCC=S.[H][H]: 2.73 ± 0.02, +0.82 ± 0.02
- CC(C)=C(S)Cl → C=C(C)C(=S)Cl.[H][H]: 2.39 ± 0.02, +1.29 ± 0.02
- C=NC(CC)(CC)CC → CCC1(CC)CCC=N1.[H][H]: 4.49 ± 0.03, +0.41 ± 0.03
- C=C(C)/N=C/N → C=C(C)N=C=N.[H][H]: 4.21 ± 0.02, +1.45 ± 0.02
- C/C(=C/O)C(N)O → C/C(C=O)=C(\N)O.[H][H]: 2.69 ± 0.02, +0.85 ± 0.02
- BC(CF)C(C)C → C[C@H]1CB[C@@H]1CF.[H][H]: 1.80 ± 0.02, +1.32 ± 0.02
- CC=C=C=CC → CC#CC#CC.[H][H]: 3.59 ± 0.01, +1.41 ± 0.01
- CN[C@H](F)C[C@H](S)CO → CNC(F)CC(=S)CO.[H][H]: 3.83 ± 0.03, +1.52 ± 0.03
- N/C=N\C[SiH3] → N=C/N=C/[SiH3].[H][H]: 2.77 ± 0.02, +1.70 ± 0.02
- C/C(S)=C(\C)C(C)F → CC(=S)/C(C)=C(\C)F.[H][H]: 2.40 ± 0.02, +1.34 ± 0.02